Easiest reactions found, calculated (electronic energies, gas phase; ±3 kJ/mol)

Reactant: C#CC(/C=N\CO)=C(\C)S
Product: C#C/C(=C/NCO)C(C)=S
Barrier: 117 kJ/mol
Reaction energy: -62 kJ/mol

Reactant: C#CC(/C=N\CO)=C(\C)S
Product: C=C1/C(=C(\C)S)C1/N=C\O
Barrier: 196 kJ/mol
Reaction energy: 17 kJ/mol